Calculated reactions, lowest barriers found (electronic energies, gas phase; products apart; from a machine-learned potential)

reaction, reaction energy, barrier (eV)
CCC/N=C(\CC)PNC >> CCCN1C(CC)P1NC  -0.08 ± 0.03  2.05 ± 0.09
CCC/N=C(\CC)PNC >> C.C=C(/N=C/CC)PNC  0.75 ± 0.03  3.57 ± 0.03
C=C[SiH2]C(C)/N=C/C >> C/C=N/C(C)CC=[SiH2]  0.94 ± 0.02  2.08 ± 0.03
C=C[SiH2]C(C)/N=C/C >> C=C[SiH-]C(C)/[NH+]=C/C  1.83 ± 0.02  2.43 ± 0.03
C=C[SiH2]C(C)/N=C/C >> C=C/N=C/C.CC=[SiH2]  1.98 ± 0.02  2.74 ± 0.02
C=C[SiH2]C(C)/N=C/C >> CC1=N[C@@H](C)[C@@H](C)[SiH2]1  -0.78 ± 0.02  2.79 ± 0.03
C=C[SiH2]C(C)/N=C/C >> CC1=N[C@@H](C)[C@H](C)[SiH2]1  -0.82 ± 0.02  3.03 ± 0.09
C=C[SiH2]C(C)/N=C/C >> C/C=N/C(C)[SiH]1CC1  0.36 ± 0.02  3.11 ± 0.09